Isomers, calculated energies in kJ/mol (electronic energies, gas phase; best shapes found)

isomer,energy
COCC(F)C(C)=O,0
C=C(OC)C(F)CO,37 ± 2
CO[C@]1(C)OC[C@H]1F,54 ± 2
CO/C(C)=C(/F)CO,58 ± 2

isomer,energy
C=C1NCC=C[B-]1(O)[N+](=C)C,0
Cc1[nH+]ccc[b-]1ON(C)C,80 ± 3
CC1=NCC=C[B-]12O[N+]2(C)C,140 ± 3
C=C1NCC=C[B-]12O[N+]2(C)C,154 ± 3

isomer,energy
C=CC(=C)Cl,0
CC#CCCl,58 ± 1
C=C=C(C)Cl,59 ± 1
CC1=C(Cl)C1,138 ± 1

isomer,energy
CN1COCC1=O,0
COC1=NCOC1,64 ± 2
C=N/C(=C\O)OC,141 ± 2
C=NC(C=O)OC,144 ± 2

isomer,energy
COC1CC(=O)N1C(O)=S,0
CO/C=C\C(O)=N\C(O)=S,26 ± 3
CO/C(CC=O)=N\C(O)=S,40 ± 3
COC(C=C=O)/N=C(/O)S,106 ± 3

isomer,energy
C=C=NC(C#N)C(C)C,0
CC(C)C=C=NCC#N,10 ± 3
C#CN1C(=N)C1C(C)C,206 ± 3